Calculated reactions (gas phase, electronic energies; relative to separate molecules; machine-learned potential, ±2 kJ/mol)

**C=NC(=N)CC.CC(N)C1=CNO1**
  CC/C(N)=N/CC1=C(C(C)N)ON1   activation energy 73 kJ/mol  (addition)
  C=N[C@H](CC)N[C@@]1([C@@H](C)N)C=NO1   activation energy 129 kJ/mol  (addition)

---

**C[C@]1(N)OCC[C@@H]1O**
  CC(=N)C(O)CCO   activation energy 220 kJ/mol
  CC1(N)C=CCO1.O   activation energy 308 kJ/mol  (loss of water)
  CCOC(C)(N)C=O   activation energy 374 kJ/mol
  CC(N)OCCC=O   activation energy 377 kJ/mol
  CC(=N)OCCCO   activation energy 428 kJ/mol